Isomers by computed energy, kcal/mol (gas phase, no zero-point energy; best shapes found)

CC(=O)NCC(=O)/C=C\CF < CC(=O)N/C=C(O)/C=C\CF < CC(=O)N1CC(=O)C1CCF
0.0, 5.1 ± 0.8, 10.6 ± 0.8

C=N[C@@H](C)[C@H](C)C=O < C=NC(C)/C(C)=C\O < C[C@@H]1NCO[C@H]2C[C@@H]12 < C=NC(C)C(=C)CO < C=N[C@@H](C)[C@@H]1C[C@@H]1O
0.0, 3.3 ± 0.6, 9.8 ± 0.6, 10.7 ± 0.6, 17.4 ± 0.6

CN1CSC(C)(O)C1=O < CC(=O)C(=O)N(C)CS < CC(=O)C(=O)[NH+](C)C[S-] < CC(=O)/C(O)=[N+](/C)C[S-]
0.0, 8.9 ± 0.6, 36.0 ± 0.6, 50.2 ± 0.6

O=C(O)CCC(=O)/C=C\O < O=C/C=C(\O)CCC(=O)O < O=CCC1(O)CCC(=O)O1 < O=C/C=C(/O)CCC(=O)O < O=C1CCC(O)(/C=C\O)O1 < O=C(O)C/C=C(O)/C=C\O < O/C=C\C1=CCC(O)(O)O1 < O/C=C\C1(O)CC=C(O)O1 < OC=C=C1CCC(O)(O)O1
0.0, 1.8 ± 0.4, 2.0 ± 0.4, 11.1 ± 0.4, 12.0 ± 0.4, 13.4 ± 0.4, 24.2 ± 0.4, 33.9 ± 0.4, 46.7 ± 0.4

CC(=O)CCC(O)C#N < CC1=CCC(O)C(=N)O1 < C/C(O)=C/CC(O)C#N < CC(=O)[C@@H]1C[C@@H](O)[C]N1 < CC1(O)CCC(O)=C=N1
0.0, 1.7 ± 0.6, 8.9 ± 0.6, 37.2 ± 0.6, 48.1 ± 0.6

CCOC(C)(C)C(C)=C=O < CCOC(C)CC(C)=C=O < CC1([C]O)CCOC1(C)C
0.0, 2.6 ± 0.4, 35.5 ± 0.4

CCCC1=NC1O < C=C(CCC)N=O < CCCC1=[N+]([O-])C1 < CCCC1=CN1O
0.0, 21.5 ± 2.1, 51.5 ± 0.5, 56.5 ± 0.5

N#CC(O)(CO)CBr < N#CC(Br)(CO)CO < N=C1OCC1(O)CBr
0.0, 2.3 ± 0.6, 11.4 ± 0.6

CC#CC(O)(C#N)CC(F)(F)F < C/C=C1/OC1(C#N)CC(F)(F)F < C=C=C1C(=N)C1(O)CC(F)(F)F
0.0, 3.9 ± 0.8, 40.0 ± 0.8

CC(=O)OCC(=O)/C=C/B(O)O < CC(=O)O/C=C(O)/C=C/B(O)O < CC(=O)OCC(O)=C=CB(O)O < C[C@@]12OCC(=C[C@@H](B(O)O)O1)O2 < CC(=O)/[O+]=C\C(=O)CC=[B-](O)O
0.0, 5.8 ± 0.8, 18.1 ± 0.8, 40.5 ± 0.9, 56.4 ± 2.2